Loss of ketene, calculated barrier (gas phase, electronic energies; closed-shell steps only; from a machine-learned potential, ±0.03 eV)

(barrier; eV)
C#CN(CC)C(C)=O → C=C=NCC.C=C=O: 2.56
CC(=O)C(=O)c1ccncc1 → C=C=O.O=Cc1ccncc1: 3.68
CC(=O)C(=O)OC(F)(F)F → C=C=O.O=COC(F)(F)F: 3.76
C/C=C\C(CN)CC(C)=O → C/C=C\C(C)CN.C=C=O: 4.10
C=C(CCC=O)C(C)(C)N → C=C(C)C(C)(C)N.C=C=O: 3.13
CC(=O)NC(=O)C(=O)CF → C=C=O.N=C(O)C(=O)CF: 2.19